Partners for CS(=O)(=O)/C=C/C#N: lowest calculated barriers found (gas phase, electronic energies; relative to separate molecules; ±3 kJ/mol)

barrier and reaction energy in kJ/mol
nitrone → CN1C[C@@H](C#N)[C@H](S(C)(=O)=O)O1   10   -136
dimethylborane → CB(C)OS(C)(=O)=CCC#N   54   -92
methyl vinyl ether → CO[C@@H]1CN=C=C[C@H]1S(C)(=O)=O   188   +62
hydrogen fluoride → CS(=O)(O)=CC(F)C#N   155   +125
hydrogen sulfide → CS(=O)(O)=CC(S)C#N   143   +92
formonitrile oxide → CS(=O)(=O)[C@@H]1C=NO[C@H]1C#N   34   -174